Computed reactions, easiest found (gas phase, no zero-point energy; relative to separate molecules; products apart, ions in contact; closed-shell steps only)

reactant: C=C1SCCN1CSC#N
product: N#CCC1=[N+](C[S-])CCS1
reaction energy: +62 ± 3 kJ/mol
barrier: 151 ± 3 kJ/mol

reactant: C=C1SCCN1CSC#N
product: C=NCCSC(=C)N=C=S
reaction energy: +55 ± 3 kJ/mol
barrier: 269 ± 3 kJ/mol

reactant: C=C1SCCN1CSC#N
product: C=CN(CSC#N)C(=C)S
reaction energy: +87 ± 3 kJ/mol
barrier: 309 ± 9 kJ/mol

reactant: C=C1SCCN1CSC#N
product: N#CSCN1CCCC1=S
reaction energy: -75 ± 3 kJ/mol
barrier: 324 ± 9 kJ/mol

* * *

reactant: ON(P(O)F)C1(Cl)CO1
product: O=C(CCl)N(O)P(O)F
reaction energy: -157 ± 3 kJ/mol
barrier: 170 ± 3 kJ/mol

reactant: ON(P(O)F)C1(Cl)CO1
product: O/N=C(/Cl)COP(O)F
reaction energy: -138 ± 3 kJ/mol
barrier: 191 ± 3 kJ/mol

reactant: ON(P(O)F)C1(Cl)CO1
product: O=PF.ONC1(Cl)CO1
reaction energy: +68 ± 3 kJ/mol
barrier: 293 ± 3 kJ/mol

reactant: ON(P(O)F)C1(Cl)CO1
product: ClC1CO1.N=O.O=PF
reaction energy: +205 ± 3 kJ/mol
barrier: 363 ± 9 kJ/mol

* * *

reactant: C=C/N=N/N.OC1(P)C=C1S
product: C=CNN=[NH2+].OC1(P)C=C1[S-]
reaction energy: -1 ± 3 kJ/mol
barrier: 5 ± 3 kJ/mol

reactant: C=C/N=N/N.OC1(P)C=C1S
product: C[C@H](/N=N/N)[C@@H]1C(=S)[C@]1(O)P
reaction energy: -146 ± 3 kJ/mol
barrier: 98 ± 3 kJ/mol

reactant: C=C/N=N/N.OC1(P)C=C1S
product: C=CN(N=N)[C@]1(S)C[C@]1(O)P
reaction energy: -158 ± 3 kJ/mol
barrier: 107 ± 3 kJ/mol

* * *

reactant: B[C@H]1ONC[C@@H](NC=C)[C@@H]1C
product: B[C@H]1ONC=C[C@@H]1C.CC=N
reaction energy: +66 ± 3 kJ/mol
barrier: 267 ± 3 kJ/mol

reactant: B[C@H]1ONC[C@@H](NC=C)[C@@H]1C
product: B[C@H]1ONC[C@@H](/N=C/C)[C@@H]1C
reaction energy: -23 ± 3 kJ/mol
barrier: 267 ± 3 kJ/mol

reactant: B[C@H]1ONC[C@@H](NC=C)[C@@H]1C
product: BC(CC)ONC/C=N\C=C
reaction energy: +89 ± 3 kJ/mol
barrier: 456 ± 3 kJ/mol

* * *

reactant: Cc1nc(CS)c[pH]1
product: CC1N=C(CS)C=P1
reaction energy: -4 ± 2 kJ/mol
barrier: 69 ± 2 kJ/mol

reactant: Cc1nc(CS)c[pH]1
product: CC1=PCC(CS)=N1
reaction energy: -14 ± 2 kJ/mol
barrier: 91 ± 2 kJ/mol

reactant: Cc1nc(CS)c[pH]1
product: CC1=NC2(CP1)CS2
reaction energy: +12 ± 2 kJ/mol
barrier: 214 ± 2 kJ/mol

reactant: Cc1nc(CS)c[pH]1
product: C=C1C=PC(C)=N1.S
reaction energy: +58 ± 2 kJ/mol
barrier: 217 ± 2 kJ/mol

reactant: Cc1nc(CS)c[pH]1
product: C=C1N=C(CS)CP1
reaction energy: +14 ± 2 kJ/mol
barrier: 340 ± 2 kJ/mol

* * *

reactant: CCC/N=C/CCOCC
product: CCCN/C=C\COCC
reaction energy: +18 ± 3 kJ/mol
barrier: 285 ± 3 kJ/mol

reactant: CCC/N=C/CCOCC
product: CCCN/C=C/COCC
reaction energy: +27 ± 3 kJ/mol
barrier: 291 ± 3 kJ/mol

reactant: CCC/N=C/CCOCC
product: C=CC.CCOCCC=N
reaction energy: +88 ± 3 kJ/mol
barrier: 303 ± 3 kJ/mol